Calculated reactions (gas phase, electronic energies; closed-shell steps only)

CCN(OC)C(NN[SH:2])=[CH2:1]>>CC/[N+](OC)=C(/NN[S-:2])[CH3:1]
broken S2–H3; formed C1–H3
activation energy 98 ± 3 kJ/mol

CC[N:2](C(NNS)=[CH2:1])[O:3][CH3:4]>>CC/[N:2]=C(\NNS)[CH3:1].[O:3]=[CH2:4]
broken N2–O3, C4–H5; formed C1–H5
activation energy 120 ± 3 kJ/mol

CC[N:2](C(NNS)=[CH2:1])[O:3][CH3:4]>>CC/[N:2]=C(/NNS)[CH3:1].[O:3]=[CH2:4]
broken N2–O3, C4–H5; formed C1–H5
activation energy 145 ± 3 kJ/mol

C=C(N(CC)OC)[NH:1]N[SH:2]>>C=C(N(CC)OC)[NH2+:1]N[S-:2]
broken S2–H3; formed N1–H3
activation energy 160 ± 3 kJ/mol

C=C(N(CC)OC)[NH:1][NH:2][SH:3]>>C=C(N(CC)OC)[N:1]=[NH:2].[SH2:3]
broken N1–H4, N2–S3; formed S3–H4
activation energy 195 ± 9 kJ/mol

CCN(OC)C(=[CH2:1])[NH:2]NS>>CCN(OC)/C([CH3:1])=[N:2]\NS
broken N2–H3; formed C1–H3
activation energy 241 ± 3 kJ/mol


N/[CH:1]=C1/C=N[CH2:2]CN1>>N[CH2:1]C1=CN=[CH:2]CN1
broken C2–H3; formed C1–H3
activation energy 286 ± 3 kJ/mol

N/C=C1/C=N[CH2:1]C[NH:2]1>>N/C=C1/[CH-]N=[CH:1]C[NH2+:2]1
broken C1–H3; formed N2–H3
activation energy 295 ± 3 kJ/mol

N/[CH:1]=C1/C=N[CH2:2][CH2:3][NH:4]1>>N[CH2:1]C(/C=N\[CH:2]=[CH2:3])=[NH:4]
broken C2–H5, C3–N4; formed C1–H5
activation energy 328 ± 2 kJ/mol

C1=[N:2]CCN/C1=C\[NH2:1]>>C1=C(C=[NH:1])NCC[NH:2]1
broken N1–H3; formed N2–H3
activation energy 332 ± 2 kJ/mol

N/C=C1/[CH:1]=N[CH2:2][CH2:3][NH:4]1>>N/C=C(/[CH2:1]N=[CH2:2])[N:4]=[CH2:3]
broken C2–C3, N4–H5; formed C1–H5
activation energy 368 ± 2 kJ/mol

N/C=C1/C=N[CH2:1][CH2:2][NH:3]1>>N/C=C(/C=N\[CH3:1])[N:3]=[CH2:2]
broken C1–C2, N3–H4; formed C1–H4
activation energy 435 ± 2 kJ/mol